Lowest calculated barriers found (gas phase, no zero-point energy; reactants and products apart; closed-shell steps only; from a machine-learned potential)

reactant: CNC.Cc1ccccn1
product: CN(C)C1(C)C=CCC=N1
barrier: 179 ± 3 kJ/mol
reaction energy: +52 ± 3 kJ/mol

reactant: CNC.Cc1ccccn1
product: CC1=CC(N(C)C)CC=N1
barrier: 237 ± 3 kJ/mol
reaction energy: +53 ± 3 kJ/mol

reactant: CNC.Cc1ccccn1
product: C[C@H]1N=CC=C[C@@H]1N(C)C
barrier: 281 ± 3 kJ/mol
reaction energy: +63 ± 3 kJ/mol

reactant: CNC.Cc1ccccn1
product: CNC[C@H]1C=C[C@H](C)N=C1
barrier: 309 ± 3 kJ/mol
reaction energy: +47 ± 3 kJ/mol


reactant: C[C@H]1CCC[C@](Cl)(C=O)O1
product: CC(=O)CCC/C(Cl)=C\O
barrier: 261 ± 3 kJ/mol
reaction energy: +36 ± 3 kJ/mol

reactant: C[C@H]1CCC[C@](Cl)(C=O)O1
product: CC(Cl)CCCC(=O)C=O
barrier: 275 ± 3 kJ/mol
reaction energy: +11 ± 3 kJ/mol

reactant: C[C@H]1CCC[C@](Cl)(C=O)O1
product: C=CCCCC(O)(Cl)C=O
barrier: 291 ± 3 kJ/mol
reaction energy: +51 ± 3 kJ/mol

reactant: C[C@H]1CCC[C@](Cl)(C=O)O1
product: C[C@H]1CCC[C@@]2([C]O2)O1.Cl
barrier: 292 ± 3 kJ/mol
reaction energy: +290 ± 3 kJ/mol

reactant: C[C@H]1CCC[C@](Cl)(C=O)O1
product: C=CCC(C)O/C(Cl)=C\O
barrier: 293 ± 3 kJ/mol
reaction energy: +125 ± 3 kJ/mol

reactant: C[C@H]1CCC[C@](Cl)(C=O)O1
product: C[C@H]1CC[C@@](C=O)(CCl)O1
barrier: 311 ± 3 kJ/mol
reaction energy: +12 ± 3 kJ/mol


reactant: CN(C)c1ccccn1.[SiH4]
product: CN(C)C1=NCC=CC1[SiH3]
barrier: 170 ± 3 kJ/mol
reaction energy: +1 ± 3 kJ/mol

reactant: CN(C)c1ccccn1.[SiH4]
product: CN(C)[C@H]1C=C[C@H]([SiH3])C=N1
barrier: 177 ± 3 kJ/mol
reaction energy: +35 ± 3 kJ/mol

reactant: CN(C)c1ccccn1.[SiH4]
product: CN(C)C1=NC([SiH3])C=CC1
barrier: 180 ± 3 kJ/mol
reaction energy: +1 ± 3 kJ/mol

reactant: CN(C)c1ccccn1.[SiH4]
product: CN(C)C1([SiH3])C=CCC=N1
barrier: 197 ± 3 kJ/mol
reaction energy: +53 ± 3 kJ/mol

reactant: CN(C)c1ccccn1.[SiH4]
product: CN(C)C1=CCC=CN1[SiH3]
barrier: 220 ± 3 kJ/mol
reaction energy: -35 ± 3 kJ/mol

reactant: CN(C)c1ccccn1.[SiH4]
product: CN(C)C1=CC([SiH3])C=CN1
barrier: 250 ± 3 kJ/mol
reaction energy: +24 ± 3 kJ/mol

reactant: CN(C)c1ccccn1.[SiH4]
product: CN(C[SiH3])c1ccccn1.[H][H]
barrier: 344 ± 3 kJ/mol
reaction energy: +33 ± 3 kJ/mol


reactant: NC12C=C1OPO2
product: [NH2+]=C1C=C1OP[O-]
barrier: 6 ± 2 kJ/mol
reaction energy: -114 ± 2 kJ/mol


reactant: CCO[C@]1(F)OCNC[C@@H]1C
product: C=NC[C@H](C)[C@](O)(F)OCC
barrier: 196 ± 3 kJ/mol
reaction energy: +44 ± 3 kJ/mol

reactant: CCO[C@]1(F)OCNC[C@@H]1C
product: CCO[C@@H](F)[C@@H](C)CNC=O
barrier: 440 ± 9 kJ/mol
reaction energy: -12 ± 3 kJ/mol

reactant: CCO[C@]1(F)OCNC[C@@H]1C
product: C=NCOC(F)(CC)OCC
barrier: 462 ± 3 kJ/mol
reaction energy: +93 ± 3 kJ/mol


reactant: CC(=O)Oc1ccccn1.CS
product: CSC(C)=O.Oc1ccccn1
barrier: 177 ± 4 kJ/mol
reaction energy: -28 ± 4 kJ/mol

reactant: CC(=O)Oc1ccccn1.CS
product: CC(=O)OC1=NCC=CC1CS
barrier: 287 ± 4 kJ/mol
reaction energy: +28 ± 4 kJ/mol

reactant: CC(=O)Oc1ccccn1.CS
product: CC(=O)OC1=NC(CS)C=CC1
barrier: 291 ± 4 kJ/mol
reaction energy: +17 ± 4 kJ/mol


reactant: C=NOC#CC#CCS
product: C#N.O=C=CC#CCS
barrier: 32 ± 3 kJ/mol
reaction energy: -239 ± 3 kJ/mol

reactant: C=NOC#CC#CCS
product: C=NOC=C=C=C1CS1
barrier: 220 ± 3 kJ/mol
reaction energy: -33 ± 3 kJ/mol

reactant: C=NOC#CC#CCS
product: C=NC(=O)C#C/C=C\S
barrier: 286 ± 3 kJ/mol
reaction energy: -300 ± 3 kJ/mol


reactant: C1=CCC=C1.ClCc1ccccn1
product: ClCC1=N[C@H]2C=C[C@@H]1[C@H]1C=CC[C@H]12
barrier: 111 ± 4 kJ/mol
reaction energy: -25 ± 4 kJ/mol

reactant: C1=CCC=C1.ClCc1ccccn1
product: ClCc1ccc(C2C=CCC2)cn1
barrier: 196 ± 4 kJ/mol
reaction energy: -88 ± 4 kJ/mol

reactant: C1=CCC=C1.ClCc1ccccn1
product: ClCC1(C2=CC=CC2)C=CCC=N1
barrier: 205 ± 4 kJ/mol
reaction energy: +29 ± 4 kJ/mol

reactant: C1=CCC=C1.ClCc1ccccn1
product: ClCC1=NC(C2=CCC=C2)C=CC1
barrier: 230 ± 4 kJ/mol
reaction energy: +24 ± 4 kJ/mol